Loss of hydrogen bromide: 6 computed examples (gas phase, electronic energies; products apart; closed-shell steps only; machine-learned potential, ±0.03 eV)

(reaction energy, barrier; eV)
C=CCC(C)C(C)(C)Br | Br.C=CCC(C)C(=C)C | +0.95 | 1.97
CC(C)C(=O)C(N)Br | Br.CC(C)C(=O)C=N | +0.94 | 1.14
CSC=C=C(P)C(C)Br | Br.C/C=C(\P)C#CSC | +0.93 | 1.86
N#CC1(Br)CCO1 | Br.N#CC1=CCO1 | +0.98 | 2.00
C#CN1CC1Br | Br.C#CN1C=C1 | +2.53 | 3.13
C=C(Br)/N=C(\CC)CN | Br.C=C=N/C(=C\N)CC | +0.81 | 2.10